Calculated reactions, lowest barriers found (gas phase, electronic energies; relative to separate molecules; products apart, ions in contact; closed-shell steps only)

product, barrier, reaction energy (kJ/mol)

Reactions of CC(C=N)O/C=C/C[SiH3]
C=CC=N.O=CCC[SiH3]	202 ± 3	31 ± 3


Reactions of C#CC#CCC(N)S
C#CC#CCC([NH3+])[S-]	150 ± 2	99 ± 2  ([1,3] hydrogen shift)
C#CC#CCC=N.S	188 ± 2	80 ± 2  (loss of hydrogen sulfide)
C#CC=C=C.NC=S	192 ± 2	54 ± 2
C#CC#C/C=C/N.S	216 ± 2	61 ± 2  (loss of hydrogen sulfide)
C#CC=C=C.N=CS	230 ± 2	101 ± 2
C#C/C=C1\CC(N)S1	303 ± 3	-72 ± 2
C#CC#CC.NC=S	308 ± 2	28 ± 2


Reactions of CNC(N)(N)O.FC1=NCN=N1
CN(N1CNC(F)=N1)C(N)(N)O	209 ± 4	20 ± 4  (addition)


Reactions of CC1=C(O)C=C([SiH3])C1
CC1=CC([SiH3])C=C1O	126 ± 2	-8 ± 2  ([1,5] hydrogen shift)
CC1C=C([SiH3])C=C1O	138 ± 2	12 ± 2  ([1,5] hydrogen shift)
C=C1CC([SiH3])C=C1O	326 ± 2	22 ± 2  ([1,5] hydrogen shift)


Reactions of BC1=NNS1.OC=C=C(O)Cl
O=C(Cl)/C=C/O.[BH2-]=C1[NH+]2N=S12	2 ± 3	-174 ± 3


Reactions of F[C@@]1(Cl)O[C@@H]2CP2O1
C=CP=O.O=C(F)Cl	192 ± 2	22 ± 2
O=C(Cl)OC1CP1F	197 ± 2	-56 ± 2
FC1=[O+][P-]CC(Cl)O1	232 ± 2	132 ± 2
O[C@](F)(Cl)O[C@@H]1C=P1	293 ± 2	134 ± 2
OC(F)(Cl)OP1C=C1	305 ± 2	57 ± 2
O=C(Cl)OP1CC1F	372 ± 3	-16 ± 2


Reactions of CC(C)=CNN.CC1=C(Br)N(C)O1
CC(C)C(CC1=C(Br)N(C)O1)NN	193 ± 4	-87 ± 4  (addition)


Reactions of CC#CC(C)(CBr)OCC
CC=C=C(C)CBr.CC=O	197 ± 3	21 ± 3  (loss of acetaldehyde)
CC#C/C(C)=C/Br.CCO	284 ± 3	63 ± 3  (loss of ethanol)
CC1=CC(C)(CBr)OCC1	325 ± 3	-140 ± 3
C#CC.C=C(CBr)OCC	364 ± 3	95 ± 3
C#CC.CCO/C(C)=C/Br	379 ± 3	99 ± 3


Reactions of CC1=NC(=C=CO)CC1
CC1=[NH+]C(=C=C[O-])CC1	142 ± 3	121 ± 3  ([1,5] hydrogen shift)
C#CC1=CCC(C)=N1.O	297 ± 3	51 ± 3  (loss of water)
CC1=CCC(/C=C\O)=N1	301 ± 3	-123 ± 3  ([1,5] hydrogen shift)
CC1=CCC(/C=C/O)=N1	302 ± 3	-84 ± 3  ([1,5] hydrogen shift)
C=C1CCC(=C=CO)N1	303 ± 3	21 ± 3  ([1,3] hydrogen shift)
CC/C(C)=N\C#CC=O	307 ± 3	55 ± 3
C=C1CCC(/C=C/O)=N1	355 ± 3	-77 ± 3  ([1,5] hydrogen shift)


Reactions of C1=CCOC2CCCC=12
C=CC#CCCCC=O	107 ± 2	-41 ± 2
C#CC1=CCCC1.C=O	128 ± 2	19 ± 2  (retro-[4+2] cycloaddition)


Reactions of CC(C)=C(Br)CPN
C=C(Br)C(C)(C)PN	159 ± 2	11 ± 2  ([1,3] shift of a group)
CC(C)=C(Br)C=P.N	230 ± 2	108 ± 2  (loss of ammonia)
CC1(C)C(Br)CP1N	235 ± 2	-35 ± 2
C=C(C)C(=C)Br.NP	258 ± 9	125 ± 2
CC1(C)NPCC1Br	313 ± 2	-49 ± 2
C/C(Br)=C(\C)CPN	326 ± 3	1 ± 2


Reactions of CO/C([O-])=C\C(OO)[N+](=O)[O-]
COC(=O)/C=C/OO.O=N[O-]	44 ± 3	-68 ± 3  (dissociation)